Calculated reaction path (gas phase, electronic energies; machine-learned potential, ±0.6 kcal/mol)

C=N[C@]1(C)OCC[C@H]1C → C/N=C(/C)C(C)CC=O

Start (Å)
C 2.18 0.77 -1.19
N 1.05 0.26 -1.48
C 0.33 -0.47 -0.43
C 1.12 -1.68 0.03
O -0.87 -0.96 -0.99
C -1.77 0.15 -1.12
C -1.29 1.22 -0.12
C -0.16 0.51 0.64
C -0.68 -0.20 1.89
H 2.72 1.30 -1.95
H 2.64 0.70 -0.20
H 1.40 -2.27 -0.84
H 2.03 -1.37 0.55
H 0.52 -2.29 0.69
H -1.73 0.53 -2.15
H -2.77 -0.22 -0.92
H -2.09 1.53 0.55
H -0.92 2.09 -0.64
H 0.63 1.21 0.92
H 0.12 -0.72 2.42
H -1.44 -0.93 1.62
H -1.12 0.53 2.57

Saddle point (Å), 44.6 kcal/mol above the start
C 0.95 1.07 -1.76
N 1.27 -0.19 -1.39
C 0.56 -0.64 -0.32
C 0.91 -2.03 0.10
O -0.96 -0.82 -1.06
C -1.38 0.40 -1.12
C -1.14 1.11 0.19
C 0.10 0.37 0.77
C -0.23 -0.28 2.11
H 1.36 1.38 -2.72
H 0.97 1.88 -1.02
H 1.13 -2.61 -0.79
H 1.81 -2.01 0.73
H 0.11 -2.50 0.66
H -0.33 1.05 -1.89
H -2.17 0.63 -1.82
H -2.00 0.95 0.85
H -0.99 2.18 0.07
H 0.91 1.07 0.91
H 0.63 -0.80 2.53
H -1.05 -1.00 2.00
H -0.54 0.48 2.82

Product (Å), 1.5 kcal/mol from the start
C 1.44 1.49 -1.58
N 1.46 0.06 -1.36
C 0.85 -0.47 -0.37
C 0.97 -1.96 -0.22
O -2.17 -1.31 -0.39
C -2.28 -0.11 -0.40
C -1.25 0.88 0.08
C 0.04 0.31 0.67
C -0.23 -0.47 1.96
H 2.42 1.80 -1.94
H 1.19 2.11 -0.71
H 1.55 -2.35 -1.06
H 1.48 -2.21 0.71
H -0.01 -2.42 -0.19
H 0.72 1.72 -2.38
H -3.21 0.36 -0.79
H -1.75 1.52 0.81
H -1.04 1.53 -0.77
H 0.64 1.18 0.94
H 0.70 -0.76 2.43
H -0.82 -1.36 1.77
H -0.78 0.16 2.66

Bond lengths, start to saddle to product (Å; atoms in order): C3–O5 1.41, 1.70, 3.13; C6–H15 1.09, 1.46, 4.03; C1–H15 4.03, 1.29, 1.09